Computed activation energies (gas phase, electronic energies; closed-shell steps only)

reactant: C=CC(=O)CCCC
product: C=C=C(O)CCCC
barrier: 72 ± 1 kcal/mol

reactant: C=CC(=O)CCCC
product: CC1CCC(=O)CC1
barrier: 88 ± 1 kcal/mol

reactant: C=CC(=O)CCCC
product: C[C@H]1C(=O)CC[C@H]1C
barrier: 96 ± 1 kcal/mol

* * *

reactant: [NH+]#CCc1ccc(F)cc1
product: N=C=CC1C=C[C+](F)C=C1
barrier: 53 ± 1 kcal/mol

* * *

reactant: C/C=C\SC=C=C(S)CC
product: C/C=C\S/C=C\C(=S)CC
barrier: 41 ± 1 kcal/mol

reactant: C/C=C\SC=C=C(S)CC
product: CCC1=C=CSCC(C)S1
barrier: 56 ± 2 kcal/mol

reactant: C/C=C\SC=C=C(S)CC
product: C=C=C(S)CC.C=CC=S
barrier: 57 ± 1 kcal/mol

* * *

reactant: CC[C@H]([C@@H](C)N)[C@@H](F)CO
product: CC[C@@H](/C=C\O)[C@@H](C)N.F
barrier: 56 ± 1 kcal/mol

reactant: CC[C@H]([C@@H](C)N)[C@@H](F)CO
product: C.CC/C(=C/N)C(F)CO
barrier: 110 ± 1 kcal/mol